Isomers by computed energy, eV (electronic energies, gas phase; best shapes found; ±0.02 eV)

isomer,energy
C[Si](C)(C)CC(=O)F,0.00
C=C(F)O[Si](C)(C)C,0.03
C[Si](C)(C)/C=C(\O)F,1.01

isomer,energy
CN=BCCOC=O,0.00
C1CB2NCOC2O1,0.16
C=NB1CCOC1O,0.35
C=NB(C=O)CCO,0.58
C=NB1OC1OCC,0.65
C=N[B-]1=CC[OH+]C1O,2.92